[4+2] cycloaddition: 13 computed examples (gas phase, electronic energies; relative to separate molecules; ±3 kJ/mol)

barrier in kJ/mol
CC#CCCl.c1ccoc1 → CC1=C(CCl)[C@@H]2C=C[C@H]1O2: 114
C1=CCC=C1.O=CCCl → ClC[C@@H]1O[C@H]2C=C[C@@H]1C2: 84
ClCc1ccccc1.c1ccoc1 → ClCC1=C[C@@H]2C=C[C@H]1[C@H]1OC=C[C@@H]21: 172
Fc1ccc(CCl)cc1.c1ccoc1 → FC1=C[C@@H]2C(CCl)=C[C@H]1[C@H]1OC=C[C@H]12: 175
C=CC(=C)OC.O=C(O)CCCl → COC1=CCC(O)(CCCl)OC1: 191
C=C=CBC=O.C=CC1=C(S)C1 → C=C1[C@@H](BC=O)CC=C2C[C@]12S: 60
C#CCCl.C=C/C=C/OC → COC1C=CCC=C1CCl: 93
C=CC=C.Cc1ccc(CCl)cc1 → CC1=C[C@@H]2CC=CC[C@]2(CCl)C=C1: 150
C=C/N=N/N.OC=C=C=CP → NN1N=CCC(=C/O)/C1=C\P: 91
N#CCCl.Oc1ccccc1 → O[C@]12C=C[C@H](C=C1)C(CCl)=N2: 173
C#N.Fc1ccc(CCl)cc1 → F[C@]12C=C[C@](CCl)(C=C1)N=C2: 181
Fc1ccc(CCl)cc1.c1ccoc1 → F[C@]12C=C[C@](CCl)(C=C1)[C@@H]1C=CO[C@@H]12: 168
C#N.Cc1ccc(CCl)cc1 → CC1=C[C@@H]2N=C[C@H]1C=C2CCl: 182